[R]C1CO1 with hydroxide (hydrogen transfer between molecules): computed barriers for 16 substituents R (electronic energies, gas phase; relative to the pair in contact; products in contact; lowest routes found)

R = trifluoromethoxy: FC(F)(F)OC1CO1.[OH-] → FC(F)(F)OC1[CH-]O1.O

R,barrier / eV,reaction energy / eV
trifluoromethyl,0.22 ± 0.02,+0.14 ± 0.02
2-furyl,0.53 ± 0.02,+0.46 ± 0.02
bromo,0.11 ± 0.02,-0.08 ± 0.02
isopropyl,0.46 ± 0.01,+0.43 ± 0.01
methoxymethyl,0.59 ± 0.01,+0.55 ± 0.01
trifluoromethoxy,0.23 ± 0.03,+0.03 ± 0.03
fluoromethyl,0.39 ± 0.02,+0.36 ± 0.02
2-thienyl,0.43 ± 0.03,+0.41 ± 0.03
cyano,0.25 ± 0.02,+0.14 ± 0.02
tert-butyl,0.59 ± 0.01,+0.56 ± 0.01
methylsulfonyl,0.48 ± 0.02,+0.30 ± 0.02
ethynyl,0.26 ± 0.01,+0.20 ± 0.01
propynyl,0.28 ± 0.01,+0.23 ± 0.01
chloromethyl,0.46 ± 0.02,+0.40 ± 0.02
benzyl,0.54 ± 0.02,+0.51 ± 0.02
dimethylphosphino,0.63 ± 0.02,+0.58 ± 0.02